[R]C1=CC(=O)NC1=O with ozone ([3+2] cycloaddition): calculated barriers against R (gas phase, electronic energies; relative to separate molecules; lowest routes found; machine-learned potential, ±4 kJ/mol)

R = tert-butyl: CC(C)(C)C1=CC(=O)NC1=O.O=[O+][O-] → CC(C)(C)[C@@]12OOO[C@@H]1C(=O)NC2=O

| R | barrier (kJ/mol) | reaction energy (kJ/mol) |
|---|---|---|
| methylthio | 15 | -195 |
| difluoromethyl | 17 | -213 |
| 2-hydroxyethyl | 20 | -222 |
| 2-furyl | 21 | -186 |
| H | 21 | -209 |
| methyl | 21 | -211 |
| methoxy | 21 | -203 |
| tert-butyl | 24 | -210 |
| cyano | 28 | -175 |